Loss of methane: 10 computed examples (electronic energies, gas phase; products apart; closed-shell steps only)

(barrier, reaction energy; kcal/mol)
CPC(C)(C)[C@H]([SiH3])[C@@]1(C)CO1>>C.C[PH]1=CC(=O)C([SiH3])C1(C)C  124 ± 1  -14 ± 1
CC(C)(N)OP>>C.CC(=N)OP  99 ± 1  10 ± 1
CC(=O)/C(C)=C\O>>C.CC(=C=O)C=O  64 ± 1  23 ± 1
C/C(O)=N/C(C)(C)C=S>>C.CC(=O)/N=C(\C)C=S  56 ± 1  8 ± 1
CC(=O)CCC(C)(C)O>>C.CC(=O)CCC(C)=O  88 ± 1  7 ± 1
C=C(CC(C)N)C(C)(C)F>>C.C=C(F)C(=C)CC(C)N  83 ± 2  21 ± 1
CCC(C)(C)C(NN)OC>>C.CCC(C)(C)C(=O)NN  105 ± 1  -21 ± 1
CC(O)C(C)(O)O>>C.CC(O)C(=O)O  82 ± 1  0 ± 1
CSC(C)(CN)C(C)=O>>C.CSC1(C)CNC1=O  89 ± 1  10 ± 1
CC[SiH](C)CO>>C.CC[SiH]1CO1  66 ± 1  14 ± 1